Easiest reactions found, calculated (electronic energies, gas phase; from a machine-learned potential, ±0.7 kcal/mol)

From CN1CC=C1C(C)(C)CCl

| product | reaction energy (kcal/mol) | barrier (kcal/mol) |
|---|---|---|
| C=C/C(=N/C)C(C)(C)CCl | -7.1 | 32.3 |
| C[N+]1=CC[C-]1C(C)(C)CCl | +30.0 | 55.4 |